COCC(=O)O with 16 partners: lowest computed barriers found (gas phase, no zero-point energy; reactants and products apart; closed-shell steps only; from a machine-learned potential)

barrier and reaction energy in kcal/mol
hydroxyborane → COCC(=O)O[BH2-][OH2+]   19.6 ± 0.6   -9.7 ± 0.6
silane → COCC(O)O[SiH3]   36.3 ± 0.5   -27.5 ± 0.5
phosphine → COCC(O)(O)P   55.2 ± 0.5   3.7 ± 0.5
imidazole → COCC(=O)OC1CNC=N1   39.0 ± 0.8   4.4 ± 0.8
1,3-butadiene → COCC1(O)CC=CCO1   38.0 ± 0.4   -11.3 ± 0.4
methanethiol → COCC(O)(O)SC   42.2 ± 0.6   0.0 ± 0.6
cyclopentadiene → COCC(=O)OC1C=CCC1   29.8 ± 0.5   -12.2 ± 0.4
methylamine → CNC(O)(O)COC   31.5 ± 0.6   -2.1 ± 0.6
hydrogen chloride → COCC(O)(O)Cl   24.9 ± 0.5   2.6 ± 0.5
furan → COCC(=O)OC1C=CCO1   33.1 ± 0.5   0.9 ± 0.4
formic acid → COCC(O)(O)OC=O   15.0 ± 0.4   0.6 ± 0.4
hydrogen bromide → COCC(O)(O)Br   20.0 ± 0.5   1.4 ± 0.5
dimethylamine → COCC(O)(O)N(C)C   29.6 ± 0.6   -2.5 ± 0.6
ethanol → CCOC(O)(O)COC   38.5 ± 0.4   -2.9 ± 0.4
hydrazine → COCC(=O)NN.O   37.5 ± 0.6   -9.6 ± 0.6
ozone → O=C(O)COCOOO   21.0 ± 2.0   -48.3 ± 0.4